Lowest calculated barriers found (gas phase, no zero-point energy; relative to separate molecules; products apart, ions in contact; closed-shell steps only)

reaction, barrier, reaction energy (kcal/mol)
CC(N)C(=O)C(=O)O >> C[C@@H](N)[C@@]1(O)OC1=O  37.4 ± 0.6  25.4 ± 0.6
CC(N)C(=O)C(=O)O >> CC(N)[C]O.O=C=O  43.2 ± 0.6  42.2 ± 0.6
CC(N)C(=O)C(=O)O >> CC=N.O=C=C(O)O  68.9 ± 0.6  66.6 ± 0.6
CC(N)C(=O)C(=O)O >> C/C(N)=C(\O)C(=O)O  75.9 ± 0.6  -3.4 ± 0.6
CC(N)C(=O)C(=O)O >> C=CN.O=C=C(O)O  77.2 ± 0.6  69.6 ± 0.6
CC(N)C(=O)C(=O)O >> CC(N)C=O.O=C=O  78.4 ± 0.6  -4.9 ± 0.6
CC([NH3+])c1ccc(C#N)cc1 >> CC=[NH2+].N#Cc1ccccc1  56.3 ± 0.8  12.9 ± 0.8
CC([NH3+])c1ccc(C#N)cc1 >> C.N#Cc1ccc(C=[NH2+])cc1  77.7 ± 0.8  12.5 ± 0.8
C=CC(=C)OC.O=C(O)CCCl >> C=C(CCOC(=O)CCCl)OC  39.1 ± 0.8  -13.6 ± 0.8
C=CC(=C)OC.O=C(O)CCCl >> COC1=CCC(O)(CCCl)OC1  45.8 ± 0.8  -7.1 ± 0.8
C=CC(=C)OC.O=C(O)CCCl >> C=C(OC)C(C)OC(=O)CCCl  51.2 ± 0.9  -14.3 ± 0.8
C=CC(=C)C.FCCl >> C/C=C(/C)CC(F)Cl  53.7 ± 2.1  -25.5 ± 0.6
C=CC(=C)C.FCCl >> C=CC(=C)CCF.Cl  53.8 ± 0.6  -6.4 ± 0.6
C=CC(=C)C.FCCl >> CC(C)=CCC(F)Cl  54.4 ± 2.1  -26.2 ± 0.6
C=CC(=C)C.FCCl >> C=C(C)[C@@H](C)[C@@H](F)Cl  56.4 ± 2.1  -24.7 ± 0.6
C=CC(=C)C.FCCl >> C/C(=C\CCF)CCl  56.7 ± 0.6  -23.1 ± 0.6
C=CC(=C)C.FCCl >> C=CC(C)(CF)CCl  61.2 ± 0.6  -21.6 ± 0.6
C=CC(=C)C.FCCl >> C=C(C)CCC(F)Cl  85.4 ± 0.6  -25.0 ± 0.6
CBC.ClCC1CC1 >> CB(C)[C@@H]1C[C@@H]1CCl.[H][H]  29.3 ± 0.6  -1.2 ± 0.6
CBC.ClCC1CC1 >> C.CBC1(CCl)CC1  33.9 ± 0.6  -7.4 ± 0.6
CBC.ClCC1CC1 >> C.CBC(Cl)C1CC1  36.4 ± 0.6  -3.5 ± 0.6
CBC.ClCC1CC1 >> CB(C)CCCCCl  38.5 ± 0.6  -38.2 ± 0.6
CBC.ClCC1CC1 >> CCC(CCl)B(C)C  40.4 ± 0.6  -38.2 ± 0.6
C#CCCCl.CCO >> C=C(CCCl)OCC  46.5 ± 0.6  -35.6 ± 0.6
C#CCCCl.CCO >> CCO/C=C/CCCl  48.5 ± 0.6  -32.2 ± 0.6